Easiest reactions found, calculated (gas phase, no zero-point energy; relative to separate molecules; products apart, ions in contact; closed-shell steps only)

Reactions of BO.CSC(=O)COC(F)(F)F
* CSC(COC(F)(F)F)OBO, barrier 18 ± 1 kcal/mol, energy change -45 ± 1 kcal/mol
* BOC(O)(COC(F)(F)F)SC, barrier 42 ± 1 kcal/mol, energy change 2 ± 1 kcal/mol
* BOC(=O)COC(F)(F)F.CS, barrier 46 ± 1 kcal/mol, energy change 7 ± 1 kcal/mol
* CSC(C)=O.OBOC(F)(F)F, barrier 60 ± 1 kcal/mol, energy change -52 ± 1 kcal/mol
* CSC(=O)COBO.FC(F)F, barrier 72 ± 1 kcal/mol, energy change -38 ± 1 kcal/mol
* BOCC(=O)SC.OC(F)(F)F, barrier 73 ± 1 kcal/mol, energy change 4 ± 1 kcal/mol

* * *

Reactions of NC(O)CCBr
* N.O=CCCBr, barrier 40 ± 1 kcal/mol, energy change 12 ± 1 kcal/mol
* N=CCCBr.O, barrier 56 ± 1 kcal/mol, energy change 13 ± 1 kcal/mol
* Br.C=CC(N)O, barrier 57 ± 1 kcal/mol, energy change 23 ± 1 kcal/mol
* N/C=C/CBr.O, barrier 62 ± 1 kcal/mol, energy change 14 ± 1 kcal/mol
* C=CC([NH3+])O.[Br-], barrier 65 ± 1 kcal/mol, energy change 8 ± 1 kcal/mol
* NC(=O)CCBr.[H][H], barrier 81 ± 1 kcal/mol, energy change 8 ± 1 kcal/mol
* CCBr.N=CO, barrier 98 ± 1 kcal/mol, energy change 11 ± 1 kcal/mol

* * *

Reactions of CP(C)C.CSC(=O)CN(C)C
* CN(C)CC=O.CSCP(C)C, barrier 86 ± 1 kcal/mol, energy change 16 ± 1 kcal/mol
* CPC.CSC1(CN(C)C)CO1, barrier 92 ± 1 kcal/mol, energy change 40 ± 1 kcal/mol

* * *

Reactions of NO[C@H]1[C@@]2(O)ON[C@]1(N)O2
* NOC(C(=O)O)/C(N)=[NH+]\[O-], barrier 8 ± 1 kcal/mol, energy change -26 ± 1 kcal/mol
* NO/C=C(/O)ONC(N)=O, barrier 31 ± 1 kcal/mol, energy change -19 ± 1 kcal/mol
* NO[C@H]1C(=O)ON[C@]1(N)O, barrier 40 ± 1 kcal/mol, energy change -35 ± 1 kcal/mol

* * *

Reactions of NC[SiH2]C#CC(=O)O
* C=N.O=C(O)C=C=[SiH2], barrier 55 ± 1 kcal/mol, energy change 45 ± 1 kcal/mol
* NC[SiH]1C=C1C(=O)O, barrier 66 ± 1 kcal/mol, energy change 4 ± 1 kcal/mol
* C[SiH](N)C#CC(=O)O, barrier 70 ± 1 kcal/mol, energy change -37 ± 1 kcal/mol
* O=C(O)C1=C[SiH2]CN1, barrier 80 ± 2 kcal/mol, energy change -31 ± 1 kcal/mol

* * *

Reactions of C=C=C1CO[SiH2]C(F)N1
* C=C=C1CO[SiH2]C=N1.F, barrier 41 ± 1 kcal/mol, energy change 11 ± 1 kcal/mol
* C=CC1=NC(F)[SiH2]OC1, barrier 53 ± 1 kcal/mol, energy change -15 ± 1 kcal/mol
* C#CC(=C)NC(F)[SiH2]O, barrier 76 ± 1 kcal/mol, energy change 3 ± 1 kcal/mol
* C=[C-]C1=CO[SiH2]C(F)[NH2+]1, barrier 81 ± 1 kcal/mol, energy change 61 ± 1 kcal/mol

* * *

Reactions of [BH3-]O/C(C)=[O+]\CC(N)=O
* BOC(C)OCC(N)=O, barrier 15 ± 1 kcal/mol, energy change -24 ± 1 kcal/mol
* [BH3-]OC1(C)[NH2+]C(=O)CO1, barrier 27 ± 1 kcal/mol, energy change 26 ± 1 kcal/mol
* [BH3-]O/C(C)=[O+]\CC(=N)O, barrier 48 ± 1 kcal/mol, energy change 12 ± 1 kcal/mol
* CC1=[O+]CC(=O)[BH2-]O1.N, barrier 79 ± 1 kcal/mol, energy change 8 ± 1 kcal/mol

* * *

Reactions of Br.CSC(=O)Cc1ccc(Cl)cc1
* CSC(O)(Br)Cc1ccc(Cl)cc1, barrier 18 ± 1 kcal/mol, energy change 0 ± 1 kcal/mol
* CSC(=O)CC1(Br)C=CC(Cl)=CC1, barrier 43 ± 1 kcal/mol, energy change 13 ± 1 kcal/mol
* CSC(=O)C[C@H]1C=CC(Cl)=C[C@@H]1Br, barrier 46 ± 1 kcal/mol, energy change 13 ± 1 kcal/mol
* CSC(=O)Br.Cc1ccc(Cl)cc1, barrier 62 ± 1 kcal/mol, energy change 2 ± 1 kcal/mol
* CS[C]O.Clc1ccc(CBr)cc1, barrier 82 ± 1 kcal/mol, energy change 53 ± 1 kcal/mol